Lowest calculated barriers found (gas phase, electronic energies; from a machine-learned potential, ±3 kJ/mol)

From NOC1(O[SiH3])ONCS1
1. NOC(=O)SCNO[SiH3]; barrier 145 kJ/mol; energy change -40 kJ/mol